Calculated reaction energies (electronic energies, gas phase; machine-learned potential)

# O=C[C@]12C=N[C@H]1O2
* O=CC1(C=O)C=N1, ΔE -113 ± 2 kJ/mol
* O=Cc1cnco1, ΔE -297 ± 2 kJ/mol
* C#[N+]C1O/C1=C/[O-], ΔE +198 ± 9 kJ/mol